Computed activation energies (electronic energies, gas phase; closed-shell steps only)

reaction, barrier (kcal/mol)
O[C@@H]1N=COC[C@@H]1[SiH3]>>C1=CN=COC1.O[SiH3]  38.2 ± 0.6
O[C@@H]1N=COC[C@@H]1[SiH3]>>N=COCC([SiH3])C=O  42.9 ± 0.6
O[C@@H]1N=COC[C@@H]1[SiH3]>>C=CC(O)N([SiH3])C=O  63.0 ± 0.6
O[C@@H]1N=COC[C@@H]1[SiH3]>>C=C([SiH3])C(O)NC=O  69.9 ± 0.6
O[C@@H]1N=COC[C@@H]1[SiH3]>>C=C([SiH3])C(O)/N=C\O  76.1 ± 0.6
O[C@@H]1N=COC[C@@H]1[SiH3]>>O=C/N=C\OCC[SiH3]  85.9 ± 0.6
C/C=C(C)\C=C\C1C=N1>>C/C=C(C)\C=C\CC#N  37.7 ± 2.1
C/C=C(C)\C=C\C1C=N1>>C/C=C(/C)C/C=C\C#N  51.2 ± 0.6
C/C=N\C(C)C(=N)CC>>CC[C@@H]1N[C@@H](C)N=C1C  44.8 ± 0.7
C/C=N\C(C)C(=N)CC>>C/C=N\CC.CCC#N  98.6 ± 0.7
C/C=N\C(C)C(=N)CC>>C/C=N\C(C)C#N.CC  100.8 ± 0.6
NC(=O)N1NC1=O>>N/C(O)=N/N=C=O  14.4 ± 0.5
NC(=O)N1NC1=O>>Nc1n[nH]c(=O)o1  17.7 ± 0.5
NC(=O)N1NC1=O>>NC(=O)/N=C1/NO1  38.8 ± 2.1
NC(=O)N1NC1=O>>NC(=O)NN=C=O  40.4 ± 0.5
NC(=O)N1NC1=O>>N=C=O.OC1=NN1  47.1 ± 0.5
NC(=O)N1NC1=O>>N=C=O.O=C1NN1  53.7 ± 0.5
NC(=O)N1NC1=O>>N=C(O)N1NC1=O  57.8 ± 0.5
CC1=C[C@@H](C=N)[C@]1(F)Br>>CC(/C=C\C=N)=C(\F)Br  37.1 ± 0.6
CC1=C[C@@H](C=N)[C@]1(F)Br>>C[C@@]12C[C@@H](C1=N)[C@]2(F)Br  75.7 ± 0.7
CC1COCC(=C=O)C1>>C=C(C=O)CC(C)C=O  60.2 ± 0.4
CC1COCC(=C=O)C1>>C=C1CC(C)COC1=O  66.4 ± 0.4
CC1COCC(=C=O)C1>>C[C@@H]1COC[C@H]2C(=O)[C@@H]12  73.7 ± 0.4
CC1COCC(=C=O)C1>>C=C(C)CC(=C=O)CO  82.4 ± 0.4
CC1COCC(=C=O)C1>>CC(C)CC(=C=O)C=O  90.3 ± 2.1